Lowest calculated barriers found (gas phase, no zero-point energy; relative to the pair in contact; products in contact; machine-learned potential, ±3 kJ/mol)

# CC(Br)[N+](=O)[O-].C[O-]

| product | barrier (kJ/mol) | reaction energy (kJ/mol) | kind |
|---|---|---|---|
| COC(C)[N+](=O)[O-].[Br-] | 4 | -238 | substitution at carbon |